Loss of hydrogen fluoride: 10 computed examples (electronic energies, gas phase; closed-shell steps only; ±0.03 eV)

(barrier; eV)
CC=C=NC(C)(F)OCC | C=C(N=C=CC)OCC.F | 2.35
C[C@@H]1[SiH2]C[C@](F)(CO)[C@@H]1S | C[C@@H]1[SiH2]C=C(CO)[C@@H]1S.F | 2.50
FC(Cl)C/C(=C/Br)PS | F.SPC(=C\Br)/C=C/Cl | 2.88
CC1=CCCC(F)/C1=C(/O)F | CC1=CCCC(F)C1=C=O.F | 2.03
C=CC(F)=C=C=O | C=C=C=C=C=O.F | 3.03
FCP1OC1(F)P | F.FCP1OC1=P | 2.17
C[C@@]1([C@@H](O)F)NC1=S | CC1(C=O)NC1=S.F | 2.02
CC(=O)CC(O)(F)F | CC(=O)CC(=O)F.F | 2.03
CC(C)(F)C(C)(Br)CCl | C=C(C)C(C)(Br)CCl.F | 2.60
C[C@@H]1CNC[C@]1(O)F | CC1CNC=C1O.F | 2.31